Calculated reactions (electronic energies, gas phase; closed-shell steps only; machine-learned potential, ±3 kJ/mol)

From CC#CC(Br)(C=O)CCC
* C=CC.CC=C=C(Br)C=O, barrier 246 kJ/mol
* C=CC.CC#C/C(Br)=C\O, barrier 254 kJ/mol